Easiest reactions found, calculated (gas phase, no zero-point energy; reactants and products apart)

reactant: C=C1CCC(C=O)C1
product: C=C1CCC=COC1
barrier: 208 ± 1 kJ/mol
reaction energy: 67 ± 1 kJ/mol

reactant: C=C1CCC(C=O)C1
product: C=C1C=CCC1.C=O
barrier: 299 ± 2 kJ/mol
reaction energy: 109 ± 1 kJ/mol

reactant: C=C1CCC(C=O)C1
product: C=C1CC=CC1.C=O
barrier: 313 ± 1 kJ/mol
reaction energy: 126 ± 1 kJ/mol

reactant: C=C1CCC(C=O)C1
product: O[C@@H]1CC2=CC[C@H]1C2
barrier: 336 ± 1 kJ/mol
reaction energy: 204 ± 1 kJ/mol

reactant: C=C1CCC(C=O)C1
product: C[C@@]12CC[C@]1(C=O)C2
barrier: 336 ± 8 kJ/mol
reaction energy: 88 ± 1 kJ/mol

reactant: C=C1CCC(C=O)C1
product: C=C(C)CCC=C=O
barrier: 421 ± 8 kJ/mol
reaction energy: 63 ± 1 kJ/mol

reactant: C=C1CCC(C=O)C1
product: O[C@@H]1CC2=C[C@H]1CC2
barrier: 437 ± 1 kJ/mol
reaction energy: 310 ± 8 kJ/mol


reactant: COC1(S)CO1.N/C(=C/O)CBr
product: CO[C@@]1(S[C@](N)(CO)CBr)CO1
barrier: 71 ± 4 kJ/mol
reaction energy: -87 ± 4 kJ/mol

reactant: COC1(S)CO1.N/C(=C/O)CBr
product: CO[C@@]1(S[C@@](N)(CO)CBr)CO1
barrier: 89 ± 4 kJ/mol
reaction energy: -94 ± 4 kJ/mol


reactant: N#CC(=C=NO)[C@@]1(Br)C[C@@H]1O
product: Br.C=C(C=O)C(=C=NO)C#N
barrier: 129 ± 3 kJ/mol
reaction energy: -22 ± 3 kJ/mol


reactant: COCC(C)(Cl)[S+]1[BH2-]C1
product: COC/C(C)=[S+]/[BH2-]CCl
barrier: 154 ± 3 kJ/mol
reaction energy: 22 ± 3 kJ/mol

reactant: COCC(C)(Cl)[S+]1[BH2-]C1
product: COC/C(C)=[S+]\[BH2-]CCl
barrier: 172 ± 3 kJ/mol
reaction energy: 16 ± 3 kJ/mol

reactant: COCC(C)(Cl)[S+]1[BH2-]C1
product: BSCC(C)(Cl)COC
barrier: 305 ± 9 kJ/mol
reaction energy: -87 ± 3 kJ/mol

reactant: COCC(C)(Cl)[S+]1[BH2-]C1
product: COC(C)(Cl)C[S+]1[BH2-]C1
barrier: 308 ± 3 kJ/mol
reaction energy: -37 ± 3 kJ/mol